Calculated reaction path (gas phase, electronic energies; ±0.03 eV)

C[C@@H](S)[C@]1(C)C=C[C@@]1(C)Cl → C/C(Cl)=C\C=C(/C)C(C)S (ring opening)

23
reactant, positions in Å
C 1.1 -0.2 1.9
C 0.2 -0.9 0.8
S -0.8 -2.2 1.6
C -0.6 0.0 -0.1
C -1.5 1.0 0.7
C -1.3 -0.7 -1.2
C -0.7 -0.0 -2.2
C 0.2 0.7 -1.3
C 1.7 0.4 -1.5
Cl 0.1 2.5 -1.4
H 1.7 -0.9 2.3
H 1.6 0.6 1.4
H 0.4 0.3 2.6
H 0.9 -1.5 0.2
H -1.3 -1.5 2.5
H -0.9 1.7 1.3
H -2.1 1.5 0.1
H -2.1 0.4 1.4
H -2.1 -1.4 -1.2
H -0.8 -0.0 -3.3
H 1.8 -0.7 -1.5
H 2.0 0.8 -2.4
H 2.3 0.8 -0.7

23
transition state, 1.45 eV above the reactant
C 1.1 -0.4 1.9
C 0.3 -1.2 0.9
S -0.8 -2.4 1.7
C -0.6 -0.3 0.0
C -1.3 0.9 0.7
C -1.1 -0.8 -1.2
C -1.0 0.2 -2.1
C 0.0 1.1 -1.7
C 1.5 0.8 -1.6
Cl -0.3 2.8 -1.9
H 1.7 -1.1 2.5
H 1.7 0.3 1.4
H 0.5 0.1 2.7
H 0.9 -1.8 0.3
H -1.5 -1.6 2.5
H -0.6 1.6 1.2
H -2.0 1.4 0.1
H -1.9 0.5 1.6
H -1.4 -1.8 -1.3
H -1.6 0.3 -3.0
H 1.6 -0.3 -1.5
H 2.0 1.1 -2.5
H 2.0 1.3 -0.8

23
product, -0.41 eV relative to the reactant
C 1.2 -1.6 1.8
C -0.0 -1.8 0.9
S -1.4 -2.6 1.8
C -0.4 -0.6 0.1
C -0.8 0.6 0.9
C -0.5 -0.6 -1.2
C -0.8 0.5 -2.1
C -0.2 1.7 -2.2
C 0.9 2.2 -1.3
Cl -0.8 2.9 -3.3
H 1.5 -2.5 2.3
H 2.0 -1.2 1.2
H 0.9 -0.9 2.6
H 0.2 -2.6 0.1
H -1.4 -1.7 2.8
H 0.1 1.1 1.3
H -1.3 1.4 0.3
H -1.4 0.4 1.7
H -0.3 -1.5 -1.7
H -1.6 0.3 -2.9
H 1.4 1.3 -0.8
H 1.7 2.6 -2.0
H 0.6 2.9 -0.6

Changing bonds at start, saddle and product (Å; atoms numbered as listed): C4-C8 1.61, 2.26, 3.21